Computed reactions, easiest found (gas phase, no zero-point energy; reactants and products apart; closed-shell steps only; machine-learned potential)

{"reactant": "C=NC(=O)C=N.O=c1oocc1Br", "reactions_kcal_mol": [{"product": "N=CC1=NC[C@]2(Br)C(=O)OO[C@@H]2O1", "reaction_energy": -30, "barrier": 18, "error": 1, "type": "[4+2] cycloaddition"}, {"product": "N=CC1=NC[C@H]2OOC(=O)[C@@]2(Br)O1", "reaction_energy": -24, "barrier": 28, "error": 1, "type": "[4+2] cycloaddition"}, {"product": "N=C/C(O)=N/Cc1ooc(=O)c1Br", "reaction_energy": -23, "barrier": 30, "error": 1, "type": "addition"}, {"product": "N=C/C(O)=N/CC(Br)=C=O.O=C=O", "reaction_energy": -78, "barrier": 35, "error": 1}, {"product": "C/N=C(/C=N)Oc1ooc(=O)c1Br", "reaction_energy": -10, "barrier": 54, "error": 2, "type": "addition"}, {"product": "C=NC(=C=N)OC1(O)OOC=C1Br", "reaction_energy": 29, "barrier": 59, "error": 1, "type": "addition"}, {"product": "C=NC(=O)/C=N\\C1OOC(O)=C1Br", "reaction_energy": 10, "barrier": 72, "error": 1, "type": "addition"}]}


{"reactant": "CCC(N)/C(N)=C\\CN", "reactions_kcal_mol": [{"product": "C=C.N/C=C(\\N)CCN", "reaction_energy": 23, "barrier": 57, "error": 1, "type": "loss of ethylene"}, {"product": "CCC(N)C(=N)CCN", "reaction_energy": -4, "barrier": 60, "error": 1, "type": "[1,3] hydrogen shift"}, {"product": "CC/C=C(N)\\C=C\\N.N", "reaction_energy": 7, "barrier": 65, "error": 1, "type": "loss of ammonia"}, {"product": "CCC(N)/C([NH3+])=[C-]\\CN", "reaction_energy": 63, "barrier": 71, "error": 1, "type": "[1,3] hydrogen shift"}, {"product": "CC/C(N)=C(/[NH3+])[CH-]CN", "reaction_energy": 48, "barrier": 78, "error": 1, "type": "[1,3] hydrogen shift"}]}